Loss of hydrogen chloride, calculated (gas phase, no zero-point energy; products apart; closed-shell steps only; machine-learned potential)

(reaction energy; kcal/mol)
C=C(F)[C@@](N)(Cl)[C@@H]1C=N1>>C=C(F)C(=N)C1C=N1.Cl  12.6 ± 0.6
FC(Cl)Cc1ccc(C(F)(F)F)cc1>>Cl.F/C=C\c1ccc(C(F)(F)F)cc1  17.9 ± 1.0
NC/C=N/OC(=O)CCCl>>C=CC(=O)O/N=C/CN.Cl  17.6 ± 0.7
C/N=C\OCl>>C=NC=O.Cl  -32.3 ± 0.3
N#CCC(F)CCCl>>C=CC(F)CC#N.Cl  20.6 ± 0.6
FC(Cl)CBr>>Cl.F/C=C/Br  23.0 ± 0.3